Calculated reactions, lowest barriers found (gas phase, electronic energies; reactants and products apart; closed-shell steps only; machine-learned potential)

reactant: ClC1=NCC(Cl)S1
product: Cl.Clc1nccs1
barrier: 191 ± 2 kJ/mol
reaction energy: 3 ± 2 kJ/mol

reactant: ClC1=NCC(Cl)S1
product: ClC1=NC(Cl)CS1
barrier: 279 ± 2 kJ/mol
reaction energy: -6 ± 2 kJ/mol

reactant: ClC1=NCC(Cl)S1
product: Cl[C-]1NC=C[S+]1Cl
barrier: 304 ± 2 kJ/mol
reaction energy: 81 ± 2 kJ/mol

reactant: ClC1=NCC(Cl)S1
product: S=C(Cl)/N=C\CCl
barrier: 330 ± 2 kJ/mol
reaction energy: 73 ± 2 kJ/mol

reactant: ClC1=NCC(Cl)S1
product: ClSC1=NCC1Cl
barrier: 356 ± 2 kJ/mol
reaction energy: 126 ± 2 kJ/mol

reactant: CC(=O)[Si]1(N)C=CS1
product: CC(=O)/[Si](N)=C/C=S
barrier: 152 ± 2 kJ/mol
reaction energy: 134 ± 2 kJ/mol

reactant: CC(=O)[Si]1(N)C=CS1
product: C#C.CC(=O)[Si](N)=S
barrier: 188 ± 2 kJ/mol
reaction energy: 153 ± 2 kJ/mol

reactant: CC(=O)[Si]1(N)C=CS1
product: C[Si]1(N)C=CS1.[C-]#[O+]
barrier: 205 ± 2 kJ/mol
reaction energy: -14 ± 2 kJ/mol

reactant: CC(=O)[Si]1(N)C=CS1
product: CC(=O)[Si](=N)CC=S
barrier: 290 ± 2 kJ/mol
reaction energy: 202 ± 2 kJ/mol

reactant: BC(O)C#C
product: C#CC1[BH2-][OH+]1
barrier: 10 ± 1 kJ/mol
reaction energy: -13 ± 1 kJ/mol

reactant: BC(O)C#C
product: O/C=C1/BC1
barrier: 182 ± 1 kJ/mol
reaction energy: -52 ± 1 kJ/mol

reactant: BC(O)C#C
product: BC=C=CO
barrier: 275 ± 1 kJ/mol
reaction energy: -41 ± 2 kJ/mol

reactant: C/N=C1\CC2(CN2)CO1
product: C/N=C1/CO/C(=N/C)C1
barrier: 274 ± 3 kJ/mol
reaction energy: -52 ± 3 kJ/mol

reactant: C/N=C1\CC2(CN2)CO1
product: C/N=C1\CC(=N)CCO1
barrier: 284 ± 9 kJ/mol
reaction energy: -74 ± 3 kJ/mol

reactant: C/N=C1\CC2(CN2)CO1
product: CN=C=CC1(CO)CN1
barrier: 352 ± 3 kJ/mol
reaction energy: 96 ± 3 kJ/mol

reactant: C/N=C1\CC2(CN2)CO1
product: C/N=C(\C)OCC1=NC1
barrier: 427 ± 3 kJ/mol
reaction energy: 81 ± 3 kJ/mol

reactant: FC1(Cl)SN1CC=S
product: C=CSS1=NC1(F)Cl
barrier: 100 ± 2 kJ/mol
reaction energy: 53 ± 2 kJ/mol

reactant: FC1(Cl)SN1CC=S
product: FC(S)(Cl)N1CC1=S
barrier: 180 ± 9 kJ/mol
reaction energy: -19 ± 2 kJ/mol

reactant: FC1(Cl)SN1CC=S
product: FC(S)(Cl)/N=C/C=S
barrier: 194 ± 9 kJ/mol
reaction energy: -92 ± 2 kJ/mol

reactant: FC1(Cl)SN1CC=S
product: F/C(=N/CC=S)SCl
barrier: 198 ± 9 kJ/mol
reaction energy: -76 ± 2 kJ/mol

reactant: FC1(Cl)SN1CC=S
product: FC1(Cl)SN1/C=C/S
barrier: 238 ± 2 kJ/mol
reaction energy: -5 ± 2 kJ/mol

reactant: C=NCSCF
product: C=NC.FC=S
barrier: 170 ± 2 kJ/mol
reaction energy: 74 ± 2 kJ/mol

reactant: C=NCSCF
product: C=NCF.C=S
barrier: 234 ± 2 kJ/mol
reaction energy: 89 ± 2 kJ/mol

reactant: C=NCSCF
product: C=[N+](CF)C[S-]
barrier: 274 ± 2 kJ/mol
reaction energy: 113 ± 2 kJ/mol

reactant: C=NCSCF
product: C1=NCSC1.F
barrier: 288 ± 2 kJ/mol
reaction energy: -61 ± 2 kJ/mol

reactant: C/N=C(/C)C=O.S=C(S)C1CC1
product: C/N=C(/C)C(O)SC(=S)C1CC1
barrier: 28 ± 4 kJ/mol
reaction energy: -84 ± 4 kJ/mol

reactant: C/N=C(/C)C=O.S=C(S)C1CC1
product: CC(C=O)N(C)SC(=S)C1CC1
barrier: 108 ± 4 kJ/mol
reaction energy: -39 ± 4 kJ/mol

reactant: C/N=C(/C)C=O.S=C(S)C1CC1
product: C=NC(C)(C=O)C(S)(S)C1CC1
barrier: 144 ± 4 kJ/mol
reaction energy: -29 ± 4 kJ/mol

reactant: NCOCC(O)/N=C\P
product: N=CP.NCOCC=O
barrier: 199 ± 3 kJ/mol
reaction energy: 75 ± 3 kJ/mol

reactant: NCOCC(O)/N=C\P
product: C=N.OCC(O)/N=C\P
barrier: 237 ± 3 kJ/mol
reaction energy: 68 ± 3 kJ/mol

reactant: NCOCC(O)/N=C\P
product: O[C@H]1COCN[C@@H](P)N1
barrier: 243 ± 3 kJ/mol
reaction energy: -32 ± 3 kJ/mol

reactant: NCOCC(O)/N=C\P
product: NCOCC1N=CPO1.[H][H]
barrier: 277 ± 3 kJ/mol
reaction energy: 30 ± 3 kJ/mol

reactant: NCOCC(O)/N=C\P
product: COCN.O/C=N\C=P
barrier: 301 ± 3 kJ/mol
reaction energy: 58 ± 3 kJ/mol

reactant: NCOCC(O)/N=C\P
product: C=NC(COCN)OP
barrier: 327 ± 3 kJ/mol
reaction energy: -6 ± 3 kJ/mol

reactant: NCOCC(O)/N=C\P
product: NCO/C=C/N=C\P.O
barrier: 339 ± 3 kJ/mol
reaction energy: 44 ± 3 kJ/mol